Addition: 10 computed examples (gas phase, no zero-point energy; relative to separate molecules; closed-shell steps only; from a machine-learned potential, ±0.8 kcal/mol)

(barrier, reaction energy; kcal/mol)
CCCC(=O)Cl.NOC1N=C1S>>CCC[C@](O)(Cl)N1C(=S)[C@H]1ON  18  -11
C=C(S)NO.C=CP(C)CP>>CP(CP)CCC/C(S)=N\O  28  -38
N#CN(Br)CF.N=C1CNSC1>>N=C(NC1=CSNC1)N(Br)CF  30  -22
BrC1CN=N1.NC1=NOCC1>>NC1(N2CC(Br)=N2)CCON1  35  -9
NC1CC(O)=N1.O=c1ccnno1>>NC1=NC(O)(N2C=CC(=O)ON2)C1  42  -15
C=C1CN1CS.O=c1ncoo1>>C=C1CN1CSC1(O)N=COO1  44  1
CC1=CCNN1.N#CC1CN=N1>>C[C@H]1NNC[C@@H]1N=C=C1CN=N1  45  6
CC1C=CCO1.Oc1[c-][s+]on1>>C[C@H]1C[C@H](Oc2[c-][s+]on2)CO1  46  -18
C/C=C/C(F)Cl.CC1(C)CC1S>>C[C@H](C[C@@H](F)Cl)S[C@@H]1CC1(C)C  47  -23
C#C/C=C\NC.O=C1C=COC1>>C=C=CC(NC)C1=CC(=O)CO1  59  -18